Computed reactions, easiest found (gas phase, no zero-point energy; products apart, ions in contact; ±3 kJ/mol)

From CC(C)(F)C(C)(N)S
* CC(C)(F)C(C)([NH3+])[S-], activation energy 122 kJ/mol, ΔE = +72 kJ/mol
* CC(=N)C(C)(C)F.S, activation energy 164 kJ/mol, ΔE = +59 kJ/mol
* C=C(C)C(C)(N)S.F, activation energy 242 kJ/mol, ΔE = +76 kJ/mol
* C=C(S)C(C)(C)F.N, activation energy 299 kJ/mol, ΔE = +73 kJ/mol
* C.CC(C)(F)C(N)=S, activation energy 301 kJ/mol, ΔE = -2 kJ/mol
* CC(=N)S.CC(C)F, activation energy 434 kJ/mol, ΔE = +68 kJ/mol

From CC(=O)OCC(C#N)C(=O)[O-]
* CC(=O)OC/C(C#N)=C(\[O-])O, activation energy 178 kJ/mol, ΔE = +12 kJ/mol
* C=C(C#N)C(=O)[O-].CC(=O)O, activation energy 252 kJ/mol, ΔE = -28 kJ/mol

From N#Cc1ccc(CCC(=O)[O-])cc1
* N#Cc1ccc([CH-]CC(=O)O)cc1, activation energy 85 kJ/mol, ΔE = +62 kJ/mol
* N#Cc1ccc(C/C=C(\[O-])O)cc1, activation energy 224 kJ/mol, ΔE = +87 kJ/mol
* C=C.N#Cc1ccc(C(=O)[O-])cc1, activation energy 324 kJ/mol, ΔE = +70 kJ/mol
* N#C/[C-]=C/C=C1\C=COC(=O)CC1, activation energy 456 kJ/mol, ΔE = +312 kJ/mol